Lowest calculated barriers found (electronic energies, gas phase; relative to separate molecules; closed-shell steps only)

CC1(C)CP1Cl.CCOCC
→ CCOP(Cl)CC(C)(C)CC: barrier 77.6 ± 2.1 kcal/mol, energy change -42.4 ± 0.8 kcal/mol


NC1CCS1.O/C(F)=C\F
→ O[C-](F)[C@H](F)[NH2+][C@H]1CCS1: barrier 53.2 ± 0.8 kcal/mol, energy change 42.1 ± 0.7 kcal/mol  (addition)